Computed reactant, transition state and product (electronic energies, gas phase; machine-learned potential, ±0.6 kcal/mol)

CCC1(NC)C=CO1 → CC/C(=C\C=O)NC (ring opening)

Reactant (Å):
C 0.377 2.111 -0.654
C -0.551 1.009 -0.170
C 0.158 -0.245 0.299
N -0.707 -1.193 0.873
C -1.834 -1.632 0.057
C 1.501 -0.119 0.984
C 2.066 -0.606 -0.125
O 0.956 -0.808 -0.906
H 1.051 1.739 -1.422
H 0.976 2.509 0.163
H -0.204 2.929 -1.078
H -1.163 1.361 0.662
H -1.233 0.725 -0.973
H -0.165 -1.980 1.199
H -2.286 -2.498 0.534
H -2.589 -0.852 0.007
H -1.539 -1.906 -0.959
H 1.823 0.236 1.944
H 3.054 -0.828 -0.498

Transition state (Å), 5.7 kcal/mol above it:
C 0.404 2.012 -0.783
C -0.535 0.915 -0.315
C 0.131 -0.241 0.379
N -0.660 -1.212 0.805
C -2.010 -1.456 0.331
C 1.511 -0.208 0.911
C 2.170 -0.573 -0.215
O 1.344 -0.823 -1.191
H 1.114 1.615 -1.502
H 0.955 2.439 0.051
H -0.172 2.806 -1.258
H -1.257 1.326 0.400
H -1.112 0.528 -1.155
H -0.183 -1.966 1.271
H -2.417 -2.304 0.873
H -2.643 -0.591 0.515
H -2.011 -1.679 -0.736
H 1.813 0.016 1.920
H 3.246 -0.655 -0.364

Product (Å), at -26.5 kcal/mol:
C -0.110 1.752 -0.810
C -0.471 0.270 -0.917
C 0.188 -0.522 0.173
N -0.502 -0.659 1.334
C -1.869 -0.249 1.562
C 1.441 -1.057 0.053
C 2.301 -0.935 -1.097
O 2.106 -0.270 -2.108
H 0.964 1.875 -0.935
H -0.397 2.164 0.157
H -0.613 2.323 -1.588
H -1.552 0.139 -0.862
H -0.125 -0.107 -1.873
H -0.063 -1.207 2.052
H -2.092 -0.389 2.616
H -2.011 0.804 1.328
H -2.585 -0.835 0.982
H 1.845 -1.623 0.885
H 3.233 -1.522 -1.014

Bond lengths, start to saddle to product (Å; atoms in order): C3–O8 1.55, 2.07, 2.99